Computed reactant, transition state and product (gas phase, electronic energies; ±2 kJ/mol)

BC[C@]1(O)N=C[C@@H](Cl)O1 → O[C@@]12CBN1C[C@@H](Cl)O2

Reactant (Å):
B 2.3 -0.1 -0.2
C 1.2 1.1 -0.3
C -0.2 0.7 -0.1
O -1.0 1.8 -0.2
N -0.4 0.1 1.3
C -1.0 -1.0 1.1
C -1.3 -1.3 -0.3
Cl -3.1 -1.2 -0.5
O -0.6 -0.3 -1.0
H 1.9 -1.2 0.0
H 3.4 0.2 -0.4
H 1.5 1.9 0.4
H 1.3 1.5 -1.3
H -1.9 1.6 -0.0
H -1.3 -1.7 1.9
H -1.0 -2.3 -0.7

Transition state (Å), 66 kJ/mol above it:
B 1.4 -0.2 0.5
C 1.2 1.0 -0.6
C -0.3 1.0 -0.3
O -0.9 2.2 -0.2
N -0.1 0.2 1.1
C -0.3 -1.0 0.7
C -1.1 -1.2 -0.5
Cl -2.8 -1.6 -0.0
O -1.0 0.0 -1.1
H 1.2 -1.3 -0.0
H 2.2 -0.4 1.4
H 1.6 1.9 -0.2
H 1.5 0.8 -1.6
H -1.8 2.0 0.1
H -0.2 -1.8 1.5
H -0.8 -2.0 -1.2

Product (Å), at -102 kJ/mol:
B 1.7 0.3 0.6
C 1.3 1.5 -0.4
C -0.1 0.8 -0.2
O -1.1 1.7 0.2
N 0.4 -0.1 0.8
C -0.3 -1.4 0.7
C -1.0 -1.2 -0.7
Cl -2.8 -1.1 -0.4
O -0.5 -0.1 -1.3
H 0.4 -2.2 0.7
H 2.8 -0.1 1.0
H 1.3 2.5 -0.1
H 1.6 1.4 -1.4
H -1.9 1.2 0.2
H -1.0 -1.5 1.5
H -0.9 -2.0 -1.4

Changing bonds at start, saddle and product (Å; atoms numbered as listed): B1-H10 1.19, 1.27, 2.91; B1-N5 3.06, 1.70, 1.41; C6-H10 3.11, 1.67, 1.09


CC1=C=C[C@@H]([C@H](C)O)CC1 → CC1=C[C@H]2O[C@@H](C)[C@H]2CC1

Reactant (Å):
C 1.5 -2.0 1.4
C 0.8 -1.6 0.1
C -0.5 -1.6 -0.1
C -1.3 -0.8 -0.8
C -0.6 0.6 -1.0
C -1.1 1.7 -0.0
C -0.9 1.3 1.4
O -2.5 1.9 -0.2
C 0.9 0.5 -1.0
C 1.5 -0.9 -1.0
H 2.1 -1.1 1.7
H 2.2 -2.8 1.3
H 0.8 -2.2 2.2
H -2.1 -1.1 -1.3
H -1.0 0.9 -2.0
H -0.6 2.6 -0.3
H -1.4 0.4 1.7
H -1.3 2.2 2.1
H 0.2 1.2 1.7
H -3.0 1.1 0.1
H 1.3 1.1 -1.9
H 1.3 1.0 -0.1
H 2.6 -0.9 -0.9
H 1.3 -1.4 -2.0

Transition state (Å), 200 kJ/mol above it:
C 0.8 -2.4 1.4
C 0.3 -1.6 0.3
C -1.0 -1.2 0.2
C -1.3 -0.2 -0.9
C -0.3 0.9 -1.2
C -1.0 1.8 -0.2
C -0.4 2.1 1.2
O -2.2 0.8 -0.1
C 1.2 0.4 -0.9
C 1.3 -1.1 -0.8
H 1.6 -1.9 1.9
H 1.2 -3.3 1.1
H -0.0 -2.6 2.2
H -1.9 -0.6 -1.7
H -0.3 1.3 -2.2
H -1.4 2.6 -0.7
H -0.1 1.2 1.6
H -1.2 2.5 1.8
H 0.4 2.8 1.0
H -2.0 0.1 0.7
H 1.8 0.8 -1.7
H 1.5 0.9 0.0
H 2.3 -1.4 -0.5
H 1.1 -1.6 -1.7

Product (Å), at -132 kJ/mol:
C 0.6 -3.1 1.1
C 0.3 -1.8 0.4
C -1.0 -1.3 0.4
C -1.4 -0.1 -0.4
C -0.2 0.8 -1.0
C -1.0 2.0 -0.4
C -0.4 3.1 0.3
O -1.8 1.1 0.4
C 1.1 0.5 -0.3
C 1.4 -1.0 -0.3
H 1.4 -2.9 1.8
H 1.0 -3.8 0.4
H -0.3 -3.5 1.6
H -2.1 -0.3 -1.1
H -0.1 0.7 -2.1
H -1.7 2.4 -1.2
H 0.3 2.7 1.1
H -1.1 3.7 0.8
H 0.2 3.7 -0.3
H -1.8 -1.8 1.0
H 1.9 1.0 -0.8
H 1.1 0.8 0.7
H 2.3 -1.3 0.2
H 1.5 -1.4 -1.3

Bond lengths, start to saddle to product (Å; atoms in order): O8-H20 0.96, 1.08, 2.91; C3-H20 3.73, 1.70, 1.08; C4-O8 3.02, 1.59, 1.46